Calculated reactions, lowest barriers found (electronic energies, gas phase; relative to separate molecules; products apart, ions in contact; machine-learned potential)

{"reactant": "C=C(F)c1nc(=S)oo1.O=C=C(F)F", "reactions_kcal_mol": [{"product": "C=C(F)c1ooc(=S)[n+]1C([O-])=C(F)F", "barrier": 3.0, "reaction_energy": 2.4, "error": 1.0, "type": "addition"}, {"product": "O=C1CC(F)(c2nc(=S)oo2)C1(F)F", "barrier": 10.1, "reaction_energy": -48.1, "error": 1.0, "type": "[2+2] cycloaddition"}]}

* * *

{"reactant": "C=NC(=O)N=O.ClC1C=CO1", "reactions_kcal_mol": [{"product": "O=NC1=NC[C@H]2[C@@H](O1)O[C@@H]2Cl", "barrier": 9.2, "reaction_energy": -47.8, "error": 2.1, "type": "[4+2] cycloaddition"}, {"product": "C=NC1=NO[C@H]2O[C@H](Cl)[C@H]2O1", "barrier": 19.6, "reaction_energy": -49.1, "error": 2.1, "type": "[4+2] cycloaddition"}, {"product": "C=NC(=O)NOC1C=C(Cl)O1", "barrier": 20.0, "reaction_energy": -43.8, "error": 2.1, "type": "addition"}]}

* * *

{"reactant": "C=CC(C)N1CC=N1", "reactions_kcal_mol": [{"product": "C=C/N=N/C(C)C=C", "barrier": 30.8, "reaction_energy": -9.8, "error": 0.6, "type": "ring opening"}, {"product": "C#N.C=CC(C)N=C", "barrier": 39.3, "reaction_energy": -16.7, "error": 2.1, "type": "retro-[2+2] cycloaddition"}, {"product": "C=CC(C)[N+]1=CC[N-]1", "barrier": 49.5, "reaction_energy": 22.4, "error": 0.6, "type": "[1,2] hydrogen shift"}, {"product": "C1CN=N1.C=CC=C", "barrier": 56.4, "reaction_energy": 20.1, "error": 0.6, "type": "loss of butadiene"}, {"product": "C1CN=N1.C=C=CC", "barrier": 67.6, "reaction_energy": 32.9, "error": 0.6}]}

* * *

{"reactant": "C1=N[C@H]2O[C@H]2C1.CCOSC#N", "reactions_kcal_mol": [{"product": "CCOSC(=N)N1C=C[C@@H]2O[C@@H]21", "barrier": 40.9, "reaction_energy": -17.1, "error": 0.8, "type": "addition"}, {"product": "CCOSC(=N)[C@H]1C[C@@H]2OC2=N1", "barrier": 78.1, "reaction_energy": 32.6, "error": 0.8, "type": "addition"}, {"product": "CCOS/C=N/[C@H]1C[C@@H]2OC2=N1", "barrier": 78.5, "reaction_energy": 37.5, "error": 0.9, "type": "addition"}]}

* * *

{"reactant": "CNC(C)(S)C(C)(C)N", "reactions_kcal_mol": [{"product": "C[NH2+]C(C)([S-])C(C)(C)N", "barrier": 27.9, "reaction_energy": 10.9, "error": 0.6, "type": "[1,3] hydrogen shift"}, {"product": "CC(C)N.CNC(C)=S", "barrier": 65.2, "reaction_energy": 1.1, "error": 0.7}, {"product": "C=C(S)C(C)(C)N.CN", "barrier": 72.5, "reaction_energy": 19.8, "error": 0.6, "type": "loss of methylamine"}, {"product": "CC(C)=N.CNC(C)S", "barrier": 98.8, "reaction_energy": 16.0, "error": 0.6}]}

* * *

{"reactant": "N#CONCC(N)N", "reactions_kcal_mol": [{"product": "N=C=O.N=CC(N)N", "barrier": 18.5, "reaction_energy": -46.3, "error": 0.6, "type": "loss of isocyanic acid"}, {"product": "C=N.N#C[O-].NC=[NH2+]", "barrier": 32.6, "reaction_energy": -41.6, "error": 0.6}, {"product": "N.N#CONCC=N", "barrier": 62.8, "reaction_energy": 17.3, "error": 0.6, "type": "loss of ammonia"}]}